Calculated reactions, lowest barriers found (electronic energies, gas phase; products apart; closed-shell steps only; ±0.6 kcal/mol)

reaction, reaction energy, barrier (kcal/mol)
C=NN(CN)C(C)(C)Cl -> C/N=N/C(C)(C)Cl.C=N | 21 | 48
C=NN(CN)C(C)(C)Cl -> CC(C)(Cl)N1CNCN1 | -7 | 58
C=NN(CN)C(C)(C)Cl -> C#N.CC(C)(Cl)NCN | -13 | 60
C=NN(CN)C(C)(C)Cl -> C/N=N/CN.C=C(C)Cl | 22 | 64
C=NN(CN)C(C)(C)Cl -> C=N.CC(C)(Cl)/N=C/N | -11 | 65
C=NN(CN)C(C)(C)Cl -> C=N.C=NNC(C)(C)Cl | 22 | 67
NC1=C(CF)CC(=O)CC1 -> C=C1CC(=O)CCC1=N.F | 11 | 28
NC1=C(CF)CC(=O)CC1 -> N=C1CC[C@]2(O)C[C@]12CF | 19 | 75
NC1=C(CF)CC(=O)CC1 -> C=C/C(N)=C(/CF)CC=O | 26 | 83